Isomers, calculated energies in kJ/mol (electronic energies, gas phase; best shapes found; ±2 kJ/mol)

| isomer | energy |
|---|---|
| CC1=C([SiH3])SCNC1 | 0 |
| C=C(C)C([SiH3])SC=N | 45 |
| C=NC/C(C)=C(/[SiH3])S | 75 |
| C=NCC(C)C([SiH3])=S | 78 |